Lowest calculated barriers found (gas phase, electronic energies; products apart; closed-shell steps only; from a machine-learned potential)

**C[C@@H]1COC(=O)C(=S)[C@]1(Cl)Br**
1. C[C@@H]1CO[C@@]2(SC2=O)[C@]1(Cl)Br; barrier 203 ± 3 kJ/mol, energy change +53 ± 3 kJ/mol
2. C=CCOC(=O)/C(S)=C(\Cl)Br; barrier 222 ± 3 kJ/mol, energy change +69 ± 3 kJ/mol
3. CC1=C(Br)C(=S)C(=O)OC1.Cl; barrier 247 ± 9 kJ/mol, energy change +31 ± 3 kJ/mol  (loss of hydrogen chloride)
4. C[C@H](C=O)[C@@](Cl)(Br)C(S)=C=O; barrier 248 ± 3 kJ/mol, energy change +60 ± 3 kJ/mol
5. C[C@@]1(Br)COC(=O)C(=S)[C@@H]1Cl; barrier 270 ± 3 kJ/mol, energy change -16 ± 3 kJ/mol
6. C[C@H](C=O)[C@@](Cl)(Br)C(=S)C=O; barrier 304 ± 3 kJ/mol, energy change +88 ± 3 kJ/mol
7. C=C(C)C(Cl)(Br)C(=S)C(=O)O; barrier 327 ± 3 kJ/mol, energy change +33 ± 3 kJ/mol

**CCP1NC1Cl**
1. CCP1=CN=1.Cl; barrier 166 ± 2 kJ/mol, energy change +83 ± 2 kJ/mol  (loss of hydrogen chloride)
2. CCP(Cl)C=N; barrier 178 ± 2 kJ/mol, energy change -86 ± 2 kJ/mol

**CO[C@@H]1CN(N)CO[C@H]1C**
1. C=CC(CN(N)CO)OC; barrier 305 ± 3 kJ/mol, energy change +64 ± 3 kJ/mol
2. C/C=C(/CN(N)CO)OC; barrier 357 ± 3 kJ/mol, energy change +40 ± 3 kJ/mol
3. CCC(CN(N)C=O)OC; barrier 391 ± 9 kJ/mol, energy change -57 ± 3 kJ/mol
4. [CH2-][OH+][C@@H](C)[C@@H](CN=N)OC; barrier 416 ± 3 kJ/mol, energy change +387 ± 3 kJ/mol
5. CO[C@H](C)[C@H](C)OCN=N; barrier 479 ± 3 kJ/mol, energy change +53 ± 3 kJ/mol